Easiest computed reactions found for C[Si](C)(Cl)CF, by partner (electronic energies, gas phase; reactants and products apart; closed-shell steps only; machine-learned potential)

| partner | products | barrier (kcal/mol) | reaction energy (kcal/mol) |
|---|---|---|---|
| cyclopentadiene | C[Si](C)(Cl)[C@H](F)[C@@H]1C=CCC1 | 50.9 ± 2.1 | -21.4 ± 0.8 |
| trimethylphosphine | CF.CP(C)C[Si](C)(C)Cl | 77.2 ± 0.7 | -5.3 ± 0.7 |
| methyl vinyl ether | CO[C@H](C)C[Si@@](C)(Cl)CF | 53.5 ± 0.7 | -21.1 ± 0.7 |
| hydrogen fluoride | C[Si](C)(F)CCl.F | 19.0 ± 0.5 | -19.6 ± 0.5 |
| water | C[Si](C)(O)CF.Cl | 22.3 ± 0.5 | 2.8 ± 0.5 |
| acetic acid | CC(C)(O)O[Si](C)(Cl)CF | 72.0 ± 0.7 | -20.8 ± 0.7 |
| boron trifluoride | C[Si](C)(F)CF.FB(F)Cl | 27.5 ± 0.8 | 7.0 ± 0.7 |